Computed reactions, easiest found (electronic energies, gas phase; products apart; from a machine-learned potential)

Reactant: O=C(C#CCl)C1CCPC1
Product: C1=CPCC1.O=C=C=CCl
Reaction energy: 19.8 ± 0.7 kcal/mol
Barrier: 47.5 ± 0.7 kcal/mol

Reactant: O=C(C#CCl)C1CCPC1
Product: O=C1/C(=C\Cl)C12CCPC2
Reaction energy: 10.4 ± 0.7 kcal/mol
Barrier: 72.5 ± 2.1 kcal/mol

Reactant: O=C(C#CCl)C1CCPC1
Product: ClC#C[C@@H]1OP2CC[C@@H]1C2
Reaction energy: -16.4 ± 0.7 kcal/mol
Barrier: 77.5 ± 0.7 kcal/mol

---

Reactant: C[C@@H]1C[C@H]2SB2O[C@@H]1Br
Product: CC1C=[O+][B-]2(Br)SC2C1
Reaction energy: -6.0 ± 0.6 kcal/mol
Barrier: 30.6 ± 0.6 kcal/mol

Reactant: C[C@@H]1C[C@H]2SB2O[C@@H]1Br
Product: C=C[C@@H](C)[C@@H](Br)O[B-]#[S+]
Reaction energy: -4.4 ± 0.6 kcal/mol
Barrier: 38.9 ± 0.7 kcal/mol

Reactant: C[C@@H]1C[C@H]2SB2O[C@@H]1Br
Product: C[C@@H]1CC(=S)BO[C@@H]1Br
Reaction energy: 3.7 ± 0.6 kcal/mol
Barrier: 66.6 ± 0.6 kcal/mol

Reactant: C[C@@H]1C[C@H]2SB2O[C@@H]1Br
Product: C/C(=C/Br)CC1SB1O
Reaction energy: -4.0 ± 0.6 kcal/mol
Barrier: 75.1 ± 0.7 kcal/mol

---

Reactant: C/C(CO/C=N/S)=C(/O)S
Product: C=C(C)C(O)(S)N(S)C=O
Reaction energy: -7.2 ± 0.7 kcal/mol
Barrier: 32.1 ± 0.7 kcal/mol

Reactant: C/C(CO/C=N/S)=C(/O)S
Product: CC(=C=S)CO/C=N/S.O
Reaction energy: 21.6 ± 0.7 kcal/mol
Barrier: 46.7 ± 0.7 kcal/mol

Reactant: C/C(CO/C=N/S)=C(/O)S
Product: CC(=C=O)CO/C=N/S.S
Reaction energy: 20.4 ± 0.7 kcal/mol
Barrier: 56.4 ± 0.8 kcal/mol